Easiest calculated reactions found for Nc1ccc(CN=C=S)cc1, by partner (gas phase, no zero-point energy; relative to separate molecules; closed-shell steps only; ±4 kJ/mol)

- nitric acid → NC1=CC=C(CN=C=S)[C@@H]2ON(O)O[C@H]12 (barrier 181 kJ/mol, reaction energy 82 kJ/mol)
- formic acid → NC1=CC=C(CN=C=S)C(OC=O)C1 (barrier 184 kJ/mol, reaction energy 60 kJ/mol)
- methanol → CO/C(S)=N\Cc1ccc(N)cc1 (barrier 159 kJ/mol, reaction energy -3 kJ/mol)
- hydrogen cyanide → N=CC1C=C(CN=C=S)C=CC1=N (barrier 163 kJ/mol, reaction energy 80 kJ/mol)
- hydrogen bromide → Nc1ccc(CNC(=S)Br)cc1 (barrier 74 kJ/mol, reaction energy -47 kJ/mol)
- methanethiol → CS/C(S)=N\Cc1ccc(N)cc1 (barrier 131 kJ/mol, reaction energy -14 kJ/mol)
- methyl vinyl ether → CO[C@@H](C)[C@H]1C=C(N)C=C/C1=C/N=C=S (barrier 163 kJ/mol, reaction energy 5 kJ/mol)
- silane → Nc1ccc(CN([SiH3])C=S)cc1 (barrier 160 kJ/mol, reaction energy -134 kJ/mol)
- ozone → N[C@@]12C=CC(CN=C=S)=C[C@@H]1OOO2 (barrier 36 kJ/mol, reaction energy -101 kJ/mol)
- cyclopentadiene → Nc1ccc(/C=N\C(=S)C2CC=CC2)cc1 (barrier 146 kJ/mol, reaction energy -43 kJ/mol)